Retro-[4+2] cycloaddition, calculated reaction energy (gas phase, no zero-point energy; products apart; closed-shell steps only; ±0.7 kcal/mol)

reaction energy in kcal/mol
C[C@@H]1CN=C=C([Si@H]2C[C@@H]2O)O1>>C=NC#C[Si@H]1C[C@@H]1O.CC=O  -2.4
CC1=C(Br)[C@@H]2CN[C@@]1([SiH3])[C@H]2N>>C=N.CC1=C([SiH3])C(N)C=C1Br  23.7
CC1=NN(Br)C(N)CO1>>C=CN.CC(=O)/N=N/Br  25.7
O=C1CCSN=N1>>C=C.O=C=NN=S  42.5
COC1=CNC(Cl)=NO1>>COC(=O)C=N.N#CCl  -34.6
NNC1[CH-][N+]#COC1=O>>O=C=O.[C-]#[N+]/C=C/NN  -56.9